Calculated reaction energies (gas phase, no zero-point energy; reactants and products apart; ±0.6 kcal/mol)

Reactant: C1ON[SiH2]1.O=C=NC#CO
Product: O=CN=C=C(O)[SiH]1CON1
Reaction energy: -34.8 kcal/mol

Reactant: C1ON[SiH2]1.O=C=NC#CO
Product: O=C=NC1([C]O)CON[SiH2]1
Reaction energy: -36.0 kcal/mol


Reactant: S=C1OC1N1CC1=S
Product: O=C1SC1N1CC1=S
Reaction energy: -16.1 kcal/mol

Reactant: S=C1OC1N1CC1=S
Product: O=CC(=S)SC1=NC1
Reaction energy: -15.2 kcal/mol

Reactant: S=C1OC1N1CC1=S
Product: O=CN1CC1=S.[C-]#[S+]
Reaction energy: 12.6 kcal/mol


Reactant: O=C1COC1(Cl)Br
Product: Cl[C@]12OC[C@@]1(Br)O2
Reaction energy: 29.4 kcal/mol

Reactant: O=C1COC1(Cl)Br
Product: Cl[C@]12CO[C@@]1(Br)O2
Reaction energy: 29.9 kcal/mol

Reactant: O=C1COC1(Cl)Br
Product: O=C(Br)C1(Cl)CO1
Reaction energy: -2.1 kcal/mol

Reactant: O=C1COC1(Cl)Br
Product: O=C(Cl)C(=O)CBr
Reaction energy: -25.4 kcal/mol

Reactant: O=C1COC1(Cl)Br
Product: O=C(Cl)C1(Br)CO1
Reaction energy: -2.1 kcal/mol

Reactant: O=C1COC1(Cl)Br
Product: OC1=COC1(Cl)Br
Reaction energy: 20.6 kcal/mol


Reactant: OCC/C=C/N=C\CCF
Product: OCCC/C=N\C=C\CF
Reaction energy: 2.6 kcal/mol


Reactant: C[C@H](F)CO[C@H]1CN1N
Product: C[C@@H](N=N)OC[C@H](C)F
Reaction energy: -17.0 kcal/mol

Reactant: C[C@H](F)CO[C@H]1CN1N
Product: CC(F)COCCN=N
Reaction energy: -11.1 kcal/mol


Reactant: CN(N)[C@H]1OC[C@@H]1Cl
Product: C=O.CN(N)/C=C/Cl
Reaction energy: 17.9 kcal/mol

Reactant: CN(N)[C@H]1OC[C@@H]1Cl
Product: C=O.CN(N)/C=C\Cl
Reaction energy: 18.8 kcal/mol

Reactant: CN(N)[C@H]1OC[C@@H]1Cl
Product: C=CCl.CN(N)C=O
Reaction energy: -5.7 kcal/mol

Reactant: CN(N)[C@H]1OC[C@@H]1Cl
Product: C=N[C@H]1OC[C@@H]1Cl.N
Reaction energy: -5.5 kcal/mol

Reactant: CN(N)[C@H]1OC[C@@H]1Cl
Product: CN(N)C1=CCO1.Cl
Reaction energy: 22.6 kcal/mol

Reactant: CN(N)[C@H]1OC[C@@H]1Cl
Product: CN(N)C1C=CO1.Cl
Reaction energy: 23.5 kcal/mol

Reactant: CN(N)[C@H]1OC[C@@H]1Cl
Product: CN([NH3+])[C-]1OCC1Cl
Reaction energy: 74.3 kcal/mol